Calculated barriers (electronic energies, gas phase; relative to separate molecules; ±0.3 kcal/mol)

Reactions of CC(=O)OO.COO

| product | barrier (kcal/mol) |
|---|---|
| COOC(C)(O)OO | 37.8 |